Loss of ethanol, calculated barrier (gas phase, electronic energies; closed-shell steps only; from a machine-learned potential, ±3 kJ/mol)

barrier in kJ/mol
- CCO[C@H](C)[C@](C)(N)Cl → C=CC(C)(N)Cl.CCO: 310
- CC/C=C(\S)OCC → CCC=C=S.CCO: 157
- C=NC(N)(N=O)OCC → C=NC(=N)N=O.CCO: 246
- C#CC1(OCC)NOCN1C → C#CC1=NOCN1C.CCO: 169
- CCON1CC1N → CCO.NC1C=N1: 274